Substituent effects on [R]CC([SiH3])CN, computed (gas phase, no zero-point energy; products apart; closed-shell steps only; lowest routes found; from a machine-learned potential, ±2 kJ/mol)

R = cyanomethyl: N#CCCC([SiH3])CN → C=N.N#CCCC[SiH3]

R,barrier relative to R = H / kJ/mol,reaction energy / kJ/mol
aminomethyl,-91,84
4-(trifluoromethyl)phenyl,4,89
H,0,89
cyanomethyl,5,87
methoxy,5,88
(R = H: 428 kJ/mol)